Loss of water, calculated barrier and reaction energy (electronic energies, gas phase; products apart; closed-shell steps only)

(barrier, reaction energy; kcal/mol)
- O=C(CCO)C(F)=S → C=CC(=O)C(F)=S.O: 58.2 ± 0.6, 11.3 ± 0.6
- CCC(N)(O)PC → CC/C(N)=P\C.O: 55.1 ± 0.5, 10.3 ± 0.5
- CC(C)(O)C(Br)CO → CC(C)=C(Br)CO.O: 71.7 ± 0.6, 16.5 ± 0.6
- COC1=C[SiH2]CC1(C)O → COC1=C[SiH2]C=C1C.O: 63.5 ± 0.6, 12.7 ± 0.6
- C[SiH2]CCO → C[SiH]1CC1.O: 80.0 ± 0.3, 20.0 ± 0.3
- C[SiH2]CCO → C=C[SiH2]C.O: 65.0 ± 0.3, 11.9 ± 0.3
- C=C(C)/C(CCO)=N/CC → C=C/C(=N\CC)C(=C)C.O: 74.5 ± 0.7, 11.8 ± 0.7
- CC/N=C(/C)CCO → C=C/C(C)=N\CC.O: 67.5 ± 0.6, 10.3 ± 0.6
- C[C@H](O)[C@@](C)(O)[C@@](C)(O)S → CC(=S)[C@](C)(O)[C@H](C)O.O: 38.8 ± 0.7, 9.2 ± 0.7
- O[C@H](F)[C@](O)(S)C1CC1 → O.OC(F)C(S)=C1CC1: 83.8 ± 0.6, 25.3 ± 0.6
- C#CC(C)(C)C(O)NCON → C#CC(C)(C)/C=N/CON.O: 61.3 ± 0.8, 16.9 ± 0.8
- CC(=O)N[SiH2]CCCO → C=CC[SiH2]NC(C)=O.O: 72.7 ± 0.6, 11.4 ± 0.6
- CN(C)[SiH2]CO → C=[SiH]N(C)C.O: 71.5 ± 0.4, 22.1 ± 0.4
- CC(/C(O)=C\S)=C(/N)Cl → CC(=C=CS)C(=N)Cl.O: 46.3 ± 0.7, 24.2 ± 0.6
- CC(F)(S)C(=O)O → CC1(F)SC1=O.O: 49.1 ± 0.5, 31.6 ± 0.5